[1,5] shift of a group, calculated barrier and reaction energy (gas phase, no zero-point energy; closed-shell steps only)

(barrier, reaction energy; kcal/mol)
C[C@]12N[C@H]1/C2=N\C#CF | CC1=C2N=C=C(F)C2N1 | 35.1 ± 2.1 | -2.1 ± 2.2
O=C=C(Cl)C#CC(=O)O | O=C=C=C=C(Cl)C(=O)O | 51.2 ± 0.7 | -2.7 ± 0.6
C=N/C(F)=C(/C)C(Cl)Br | CC(=C/Cl)/C(F)=N\CBr | 34.9 ± 0.6 | -2.3 ± 0.6
C=N/C(F)=C(/C)C(Cl)Br | CC(=C\Cl)/C(F)=N\CBr | 28.4 ± 0.6 | -3.5 ± 0.6
OC(S)/C=N\C#CF | O/C=C/N=C=C(F)S | 29.1 ± 0.6 | -23.3 ± 0.6
CCCC1=CC(=N)C(O)N1 | CCCC(=N)/C=C1/NC1O | 60.9 ± 0.7 | 39.5 ± 0.7
C/C(C#N)=C1\CC1S | C=C1C(C)=C=NC1S | 57.3 ± 2.1 | 45.0 ± 2.1
C=C/C(OCC)=C(/C)OC | CC/C=C(/OCC)C(C)=O | 54.3 ± 2.0 | -24.8 ± 0.4
CC(C)/C=N\C#CCl | C/C=C/N=C=C(C)Cl | 73.8 ± 0.6 | -15.2 ± 0.6
CC1=CC(C)CC(C)=C1N | CC1=C(N)C(C)(C)CC=C1 | 61.5 ± 0.7 | -0.5 ± 0.7